Computed barriers and reaction energies (gas phase, no zero-point energy; products apart; from a machine-learned potential)

O=CC([S:3][CH2:2][NH2:1])=[O:4]>>O=CC(=[S:3])[OH:4].[NH:1]=[CH2:2]
broken N1–H5, C2–S3; formed O4–H5
activation energy 23.8 ± 0.5 kcal/mol, reaction energy +22.8 ± 0.5 kcal/mol

O=C(SC[NH2:1])[CH:2]=[O:3]>>O=C1SC[NH:1][CH:2]1[OH:3]
broken N1–H4; formed N1–C2, O3–H4
activation energy 35.1 ± 0.5 kcal/mol, reaction energy -10.8 ± 0.5 kcal/mol

N[CH2:1]SC(=O)C=[O:2]>>[NH2+]=[CH:1]S/C([O-])=C\[OH:2]
broken C1–H3; formed O2–H3
activation energy 56.0 ± 2.1 kcal/mol, reaction energy +46.0 ± 2.1 kcal/mol

NCS[C:1](=[O:2])[CH:3]=O>>NCS[C:1][OH:2].[O+]#[C-:3]
broken C1–C3, C3–H4; formed O2–H4
activation energy 60.2 ± 0.5 kcal/mol, reaction energy +43.7 ± 0.5 kcal/mol


C[N:1]1N[C@@H]2N[C@@]1([SH:2])C2=O>>C[NH+:1]1NC2NC1([S-:2])C2=O
broken S2–H3; formed N1–H3
activation energy 38.8 ± 0.7 kcal/mol, reaction energy +13.2 ± 0.6 kcal/mol

CN1[C@@]2(S)C(=O)[C@@H:2]([NH:1]1)[NH:3]2>>CN1C(S)([NH2:3])C(=O)[CH:2]=[N:1]1
broken N1–H4, C2–N3; formed N3–H4
activation energy 50.1 ± 2.1 kcal/mol, reaction energy -38.1 ± 0.6 kcal/mol

CN1N[C@@H]2[NH:1][C@@]1(S)[C:2]2=[O:3]>>CN1N[C@@H]2[N:1]3[C@@]1(S)[C@:2]23[OH:3]
broken N1–H4; formed N1–C2, O3–H4
activation energy 64.1 ± 0.6 kcal/mol, reaction energy +18.0 ± 0.6 kcal/mol